Easiest reactions found, calculated (gas phase, no zero-point energy; products apart; closed-shell steps only)

Start: Cc1ccc(C(O)COC(F)(F)F)cc1

| product | barrier (kJ/mol) | reaction energy (kJ/mol) | kind |
|---|---|---|---|
| Cc1ccc(/C=C/OC(F)(F)F)cc1.O | 308 ± 4 | 54 ± 4 | loss of water |


Start: CC#CCC(O)c1ccco1

| product | barrier (kJ/mol) | reaction energy (kJ/mol) | kind |
|---|---|---|---|
| CC#C/C=C/c1ccco1.O | 297 ± 2 | 27 ± 2 | loss of water |
| C/C=C1\CC(c2ccco2)O1 | 332 ± 3 | -18 ± 2 |  |
| CC#CC/C(O)=C1/C=CCO1 | 353 ± 2 | 59 ± 2 | [1,5] hydrogen shift |
| CC#CCC=O.c1ccoc1 | 369 ± 2 | 77 ± 2 |  |
| CC#CC.O=Cc1ccco1 | 381 ± 2 | 51 ± 2 |  |


Start: N#Cc1ccc(C(O)CCl)cc1

| product | barrier (kJ/mol) | reaction energy (kJ/mol) | kind |
|---|---|---|---|
| C=C(O)c1ccc(C#N)cc1.Cl | 285 ± 4 | 55 ± 4 | loss of hydrogen chloride |
| CCl.N#Cc1ccc(C=O)cc1 | 390 ± 4 | 61 ± 4 | loss of chloromethane |